Calculated reactions (gas phase, no zero-point energy; relative to separate molecules; closed-shell steps only; from a machine-learned potential)

CC=C=CCS
  C/C=C/C1CS1   Ea = 152 ± 2 kJ/mol
  C/C=C\C1CS1   Ea = 152 ± 2 kJ/mol
  C#CCC.C=S   Ea = 180 ± 2 kJ/mol
  C=CC#CC.S   Ea = 243 ± 2 kJ/mol
  CCC1=CCS1   Ea = 244 ± 9 kJ/mol
  C=C/C(S)=C/C   Ea = 246 ± 9 kJ/mol
  C/C=C1/CCS1   Ea = 278 ± 2 kJ/mol

C=C=CC.C=CC=C
  C=C1CC=CCC1C   Ea = 103 ± 1 kJ/mol
  C/C=C1\CC=CCC1   Ea = 109 ± 1 kJ/mol
  C#C[C@H](C)[C@@H](C)C=C   Ea = 158 ± 1 kJ/mol

COC(=O)CC(O)C(C)C
  C=C(O)OC.CC(C)C=O   Ea = 201 ± 2 kJ/mol
  COC(=O)/C=C/C(C)C.O   Ea = 263 ± 2 kJ/mol
  CO[C@]1(O)C[C@H](C)[C@@H](O)C1   Ea = 361 ± 2 kJ/mol
  CC(C)C=O.COC(C)=O   Ea = 380 ± 2 kJ/mol
  CCC.COC(=O)CC=O   Ea = 394 ± 2 kJ/mol
  CC(C)C1CO1.COC=O   Ea = 486 ± 9 kJ/mol

CB1CC(=O)C1.CC1=C(F)C1C
  C/C=C(\C)C1(F)CC(=O)CB1C   Ea = 9 ± 4 kJ/mol
  CB1CC(OC2(C)C(C)=C2F)C1   Ea = 155 ± 4 kJ/mol

OC(CCF)c1ccc(Cl)cc1
  C=CC(O)c1ccc(Cl)cc1.F   Ea = 272 ± 4 kJ/mol
  CCF.O=Cc1ccc(Cl)cc1   Ea = 387 ± 4 kJ/mol
  OC(CCF)=C1C=CC(Cl)C=C1   Ea = 393 ± 4 kJ/mol
  Clc1ccccc1.O/C=C/CF   Ea = 467 ± 4 kJ/mol

C#CC1(O)CCC=C1C
  C=C1[C@@]2(C)C=CC[C@@]12O   Ea = 204 ± 2 kJ/mol
  C#CC1=C(C)C=CC1.O   Ea = 259 ± 2 kJ/mol
  C#CC1=CCC=C1C.O   Ea = 261 ± 2 kJ/mol
  C#C[C@]12CCC[C@@]1(C)O2   Ea = 287 ± 2 kJ/mol
  C#CC(=O)/C(C)=C\CC   Ea = 363 ± 2 kJ/mol

CC(N)C#CC/C=C\O
  C[C@H](N)/C=C1\C[C@@H]1C=O   Ea = 190 ± 3 kJ/mol
  CC(N)=C=C1CC1CO   Ea = 237 ± 3 kJ/mol
  C[C@H](N)C1=C[C@@H]1/C=C\O   Ea = 301 ± 3 kJ/mol
  C[C@H](N)C1=CC[C@H]1C=O   Ea = 335 ± 3 kJ/mol
  C#CC/C=C\O.CC=N   Ea = 346 ± 3 kJ/mol

C=C1[SiH2]CCC1(C)C
  CC1(C)CC[Si@H]2C[C@H]21   Ea = 291 ± 9 kJ/mol